Easiest reactions found, calculated (gas phase, no zero-point energy; products apart, ions in contact)

C=C1CC(Cl)P/C1=C(/N)CC
- CCC(=N)C1=C(C)CC(Cl)P1: ΔE -5 ± 3 kJ/mol   activation energy 120 ± 3 kJ/mol  ([1,5] hydrogen shift)
- C=C1CC=[PH](Cl)/C1=C(/N)CC: ΔE 52 ± 3 kJ/mol   activation energy 228 ± 3 kJ/mol  ([1,2] shift of a group)
- CC[C@]1(N)CC2=C1P[C@@H](Cl)C2: ΔE 89 ± 3 kJ/mol   activation energy 260 ± 3 kJ/mol  (ring closure (ring of 4))
- CCC(=N)[C@]12C[C@H]1C[C@@H](Cl)P2: ΔE 34 ± 3 kJ/mol   activation energy 317 ± 3 kJ/mol
- C.C=C(N)C1=PC(Cl)CC1=C: ΔE 73 ± 3 kJ/mol   activation energy 322 ± 3 kJ/mol  (loss of methane)

C[C@H]1CCN2O[C@]12C
- CC(=O)C(C)CC=N: ΔE -154 ± 2 kJ/mol   activation energy 221 ± 3 kJ/mol
- C[C@@]12CCN1[C@]2(C)O: ΔE -11 ± 2 kJ/mol   activation energy 267 ± 9 kJ/mol
- C=C1C(C)CCN1O: ΔE 7 ± 2 kJ/mol   activation energy 278 ± 2 kJ/mol

C[Si](C)(C)CN(CO)[N+]#N
- C=[N+](CO)[Si](C)(C)C.N#N: ΔE -362 ± 3 kJ/mol   activation energy 31 ± 3 kJ/mol  (loss of nitrogen)
- C[Si](C)(C)/C=[N+](\CO)N=N: ΔE -23 ± 3 kJ/mol   activation energy 230 ± 3 kJ/mol  ([1,4] hydrogen shift)
- C[Si](C)(C)C/N=C\O.N#[NH+]: ΔE 3 ± 3 kJ/mol   activation energy 294 ± 3 kJ/mol

CCC#CN(C)/C=C\N
- CC/C=[C-]/[N+](C)=C\C=N: ΔE 78 ± 3 kJ/mol   activation energy 127 ± 3 kJ/mol  ([1,6] hydrogen shift)
- CCC1=[C-][N+](C)=CC1N: ΔE 58 ± 3 kJ/mol   activation energy 212 ± 3 kJ/mol  (ring closure (ring of 5))
- CCC#CN(C)CC=N: ΔE 9 ± 3 kJ/mol   activation energy 314 ± 3 kJ/mol

CCC1=CCCC1Br
- Br.CCC1=CCC=C1: ΔE 80 ± 2 kJ/mol   activation energy 151 ± 2 kJ/mol  (loss of hydrogen bromide)

CC1(C)CC1Br
- C=CC(C)(C)Br: ΔE -35 ± 2 kJ/mol   activation energy 185 ± 2 kJ/mol
- CC(C)/C=C/Br: ΔE -21 ± 2 kJ/mol   activation energy 279 ± 9 kJ/mol
- CC(C)/C=C\Br: ΔE -23 ± 2 kJ/mol   activation energy 289 ± 2 kJ/mol
- C=C(C)C(C)Br: ΔE -39 ± 2 kJ/mol   activation energy 295 ± 2 kJ/mol
- CC(C)=C(C)Br: ΔE -39 ± 2 kJ/mol   activation energy 295 ± 2 kJ/mol
- Br.CC1(C)C=C1: ΔE 191 ± 2 kJ/mol   activation energy 316 ± 2 kJ/mol  (loss of hydrogen bromide)
- C[C@H]1C[C@]1(C)Br: ΔE -1 ± 2 kJ/mol   activation energy 360 ± 2 kJ/mol

O=C/C(F)=N\C(S)CO
- OC[C@H]1N=C(F)[C@H](O)S1: ΔE -68 ± 3 kJ/mol   activation energy 152 ± 3 kJ/mol
- O/C=C(F)\N=C(/S)CO: ΔE 1 ± 3 kJ/mol   activation energy 165 ± 3 kJ/mol  ([1,5] hydrogen shift)
- C=O.O=CC(F)/N=C/S: ΔE 84 ± 3 kJ/mol   activation energy 216 ± 3 kJ/mol  (loss of formaldehyde)
- OC/C=N/C(F)=C\OS: ΔE 120 ± 3 kJ/mol   activation energy 225 ± 3 kJ/mol  ([1,5] shift of a group)
- OCO/C=C(F)\N=C\S: ΔE 29 ± 3 kJ/mol   activation energy 236 ± 3 kJ/mol  ([1,5] shift of a group)
- O=C[C@]1(F)N[C@@H](S)CO1: ΔE -54 ± 3 kJ/mol   activation energy 256 ± 3 kJ/mol

C=C(C)C1=C=CCNC1=O
- CC1=C2C(=O)NCC=C2C1: ΔE -127 ± 3 kJ/mol   activation energy 75 ± 3 kJ/mol  (ring closure (ring of 4))
- CC(C)=C=C=CCN=C=O: ΔE -37 ± 3 kJ/mol   activation energy 300 ± 3 kJ/mol